Calculated reactions and barriers (electronic energies, gas phase; products apart)

reactant: C=C(C)[CH:1]1N[SiH2:2]1
product: C=C(C)[CH-:1][NH+]=[SiH2:2]
bonds: broken C1-Si2
reaction energy: 48 ± 2 kJ/mol
barrier: 107 ± 9 kJ/mol

reactant: CC(=[CH2:1])[CH:2]1N[SiH2:3]1
product: CC1=[CH:2]N[SiH2:3][CH2:1]1
bonds: broken C2-Si3; formed C1-Si3
reaction energy: -167 ± 2 kJ/mol
barrier: 157 ± 2 kJ/mol

reactant: CC(=[CH2:1])[CH:2]1N[SiH2:3]1
product: CC([CH3:1])=[CH:2][NH+]=[SiH-:3]
bonds: broken C2-Si3, Si3-H4; formed C1-H4
reaction energy: -51 ± 2 kJ/mol
barrier: 162 ± 2 kJ/mol

reactant: CC(=[CH2:1])[CH:2]1[NH:3][SiH2:4]1
product: CC([CH3:1])=[CH:2][SiH:4]=[NH:3]
bonds: broken C2-N3, Si4-H5; formed C1-H5
reaction energy: -53 ± 2 kJ/mol
barrier: 221 ± 9 kJ/mol

reactant: C#CC(=O)[SiH:1](OC)[C:2](=O)[OH:3]
product: C#CC(=O)[SiH:1](OC)[OH:3].[O+]#[C-:2]
bonds: broken Si1-C2, C2-O3; formed Si1-O3
reaction energy: -90 ± 3 kJ/mol
barrier: 114 ± 3 kJ/mol

reactant: C#C[C:1]([SiH](OC)C(=O)[OH:3])=[O:2]
product: C#C[C@@:1]1([OH:2])[Si@H](OC)C(=O)[O:3]1
bonds: broken O3-H4; formed C1-O3, O2-H4
reaction energy: 45 ± 3 kJ/mol
barrier: 181 ± 3 kJ/mol

reactant: CO[SiH](C(=O)[C:2]#[CH:1])C(=O)[OH:3]
product: CO[SiH]1C(=O)[C:2](=[CH2:1])[O:3]C1=O
bonds: broken O3-H4; formed C1-H4, C2-O3
reaction energy: -72 ± 3 kJ/mol
barrier: 258 ± 3 kJ/mol